Calculated reactions (gas phase, electronic energies; reactants and products apart; closed-shell steps only; machine-learned potential)

NCC(=[NH:1])[CH:2](CO)C[OH:3] → NCC([NH2:1])=[C:2](CO)C[OH:3] (rearrangement): broken C2–H4, O3–H5; formed N1–H5, O3–H4; Ea = 2.65 ± 0.03 eV, reaction energy 0.21 ± 0.03 eV

N=C(CN)[CH:1](CO)[CH2:2][OH:3] → N=C(CN)[C:1](CO)=[CH2:2].[OH2:3] (loss of water): broken C1–H4, C2–O3; formed O3–H4; Ea = 2.87 ± 0.03 eV, reaction energy 0.41 ± 0.03 eV

OCC(CO)[C:2](C[NH2:3])=[NH:1] → OCC(CO)[C:2]1([NH2:1])C[NH:3]1 (rearrangement): broken N3–H4; formed N1–H4, C2–N3; Ea = 2.91 ± 0.03 eV, reaction energy 0.74 ± 0.03 eV

N=C(CN)[CH:1](CO)[CH2:2][OH:3] → N=C(CN)[CH2:1]CO.[CH2:2]=[O:3] (loss of formaldehyde): broken C1–C2, O3–H4; formed C1–H4; Ea = 3.90 ± 0.03 eV, reaction energy 0.92 ± 0.03 eV

N=[C:1](C(CO)C[OH:3])[CH2:2]N → N=[C:1]1C(CO)C[O:3]1.N[CH3:2] (loss of methylamine): broken C1–C2, O3–H4; formed C1–O3, C2–H4; Ea = 4.29 ± 0.03 eV, reaction energy 0.95 ± 0.03 eV

NC[C:2](=[NH:1])[CH:3](CO)CO → NC[C:2]#[N:1].OC[CH2:3]CO (fragmentation): broken N1–H4, C2–C3; formed C3–H4; Ea = 4.55 ± 0.09 eV, reaction energy 0.42 ± 0.03 eV


C[C@@]1(C(F)F)[CH2:1][C@H:2]1[PH2:3] → CC(C(F)F)([CH3:1])[CH:2]=[PH:3] (rearrangement): broken C1–C2, P3–H4; formed C1–H4; Ea = 3.10 ± 0.09 eV, reaction energy -0.27 ± 0.02 eV

C[C@@:1]1(C(F)F)[CH2:2][C@H:3]1P → C/[C:1](C(F)F)=[C:3](\P)[CH3:2] (rearrangement): broken C1–C2, C3–H4; formed C2–H4; Ea = 3.16 ± 0.09 eV, reaction energy -0.16 ± 0.02 eV


CC[C@]1(C)C[C@@H:2]([OH:3])[CH2:1]1 → CCC(C)(C[CH:2]=[O:3])[CH3:1] (rearrangement): broken C1–C2, O3–H4; formed C1–H4; Ea = 3.31 ± 0.02 eV, reaction energy -0.53 ± 0.01 eV

C[CH2:1][C@:2]1(C)C[C@@H](O)[CH2:3]1 → C/[CH:1]=[C:2](/C)CC(O)[CH3:3] (rearrangement): broken C1–H4, C2–C3; formed C3–H4; Ea = 4.15 ± 0.01 eV, reaction energy -0.30 ± 0.01 eV


C[C:3]12C[N:5]1C2=[O:4].FC1CN[CH2:1][NH:2]1 → C[CH:3]1C[N:5]=C1[OH:4].FC1CN[CH:1]=[N:2]1 (exchange): broken C1–H6, N2–H7, C3–N5; formed H6–C3, H7–O4; Ea = 0.81 ± 0.04 eV, reaction energy -1.36 ± 0.04 eV

C[C:2]12CN1[C:3]2=O.FC1C[NH:1]CN1 → C[C@H:2]1CN1[C:3](=O)[N:1]1CN[C@@H](F)C1 (two become one): broken N1–H4, C2–C3; formed N1–C3, H4–C2; Ea = 1.21 ± 0.04 eV, reaction energy -2.32 ± 0.04 eV


CN1[NH:1]CC(=C=O)[PH:2]1 → CN1[NH2+:1]CC([C-]=O)=[P:2]1 (hydrogen shift): broken P2–H3; formed N1–H3; Ea = 2.14 ± 0.02 eV, reaction energy 1.77 ± 0.03 eV

CN1P[C:3](=C=O)[CH2:2][NH:1]1 → CN(P[CH:3]=C=O)[N:1]=[CH2:2] (rearrangement): broken N1–H4, C2–C3; formed C3–H4; Ea = 2.35 ± 0.02 eV, reaction energy 0.20 ± 0.02 eV

CN1NCC(=[C:1]=O)[PH:2]1 → CN1NCC([CH:1]=O)=[P:2]1 ([1,3] hydrogen shift): broken P2–H3; formed C1–H3; Ea = 2.42 ± 0.02 eV, reaction energy -0.34 ± 0.02 eV

O=C=C1C[NH:3][N:2]([CH3:1])P1 → O=C=C(C[NH2:3])P[N:2]=[CH2:1] (rearrangement): broken C1–H4, N2–N3; formed N3–H4; Ea = 2.65 ± 0.09 eV, reaction energy -0.40 ± 0.02 eV

O=[C:3]=C1CN[N:2]([CH3:1])[PH:4]1 → O=[CH:3]C(CN[N:2]=[CH2:1])=[PH:4] (rearrangement): broken C1–H5, N2–P4; formed C3–H5; Ea = 2.88 ± 0.03 eV, reaction energy 0.59 ± 0.02 eV

CN1NCC(=[C:1]=[O:2])[PH:3]1 → CN1NCC2=[C:1]([OH:2])[P:3]21 (rearrangement): broken P3–H4; formed C1–P3, O2–H4; Ea = 3.74 ± 0.02 eV, reaction energy 1.84 ± 0.02 eV


C#C[SiH]([SH:1])[C:2](C)=[C:3](C)C → C#C[Si@@H]1[S:1][C@@:2]1(C)[CH:3](C)C (rearrangement): broken S1–H4; formed S1–C2, C3–H4; Ea = 2.06 ± 0.03 eV, reaction energy 0.26 ± 0.03 eV

CC(=[C:3](C)[SiH](S)[C:2]#[CH:1])[CH3:4] → CC([C@:3]1(C)[Si@@H](S)[C:2]1=[CH2:1])=[CH2:4] (rearrangement): broken C4–H5; formed C1–H5, C2–C3; Ea = 2.22 ± 0.03 eV, reaction energy 0.70 ± 0.03 eV

C#[C:1][SiH:2](C(C)=C(C)C)[SH:3] → C#[CH:1].CC(C)=C(C)[SiH:2]=[S:3] (loss of acetylene): broken C1–Si2, S3–H4; formed C1–H4; Ea = 2.40 ± 0.03 eV, reaction energy 1.35 ± 0.03 eV

CC(C)=C(C)[SiH]([C:2]#[CH:1])[SH:3] → CC(C)=C(C)[SiH]1[C:2](=[CH2:1])[S:3]1 (rearrangement): broken S3–H4; formed C1–H4, C2–S3; Ea = 2.42 ± 0.03 eV, reaction energy 0.05 ± 0.03 eV

CC(C)=C([SiH](S)[C:2]#[CH:1])[CH3:3] → CC(C)=C1[SiH](S)[CH:2]=[CH:1][CH2:3]1 (rearrangement): broken C3–H4; formed C1–C3, C2–H4; Ea = 3.46 ± 0.09 eV, reaction energy -1.21 ± 0.03 eV

CC(C)=C(C)[SiH]([C:2]#[CH:1])[SH:3] → CC(C)=C(C)[SiH]1[CH:2]=[CH:1][S:3]1 (rearrangement): broken S3–H4; formed C1–S3, C2–H4; Ea = 3.48 ± 0.09 eV, reaction energy -0.37 ± 0.03 eV